Computed activation energies (gas phase, no zero-point energy)

{
  "reactant": "[OH2+]Cc1ccncc1",
  "reactions_kj_mol": [
    {
      "product": "OCC1=CC=[N+]=CC1",
      "barrier": 97,
      "error": 2,
      "type": "[1,4] hydrogen shift"
    },
    {
      "product": "OCc1cc[nH+]cc1",
      "barrier": 257,
      "error": 2,
      "type": "hydrogen shift"
    }
  ]
}

---

{
  "reactant": "C=CCC[OH2+]",
  "reactions_kj_mol": [
    {
      "product": "O.[CH2+]/C=C\\C",
      "barrier": 129,
      "error": 1,
      "type": "loss of water"
    },
    {
      "product": "O.[CH2+]C1CC1",
      "barrier": 130,
      "error": 1,
      "type": "loss of water"
    },
    {
      "product": "C=CCC=[OH+].[H][H]",
      "barrier": 288,
      "error": 1,
      "type": "loss of hydrogen"
    }
  ]
}

---

{
  "reactant": "O=C(O)CC[OH2+]",
  "reactions_kj_mol": [
    {
      "product": "OCCC(O)=[OH+]",
      "barrier": 37,
      "error": 1,
      "type": "[1,5] hydrogen shift"
    }
  ]
}

---

{
  "reactant": "O=C(O)C[OH2+]",
  "reactions_kj_mol": [
    {
      "product": "O=C([OH2+])CO",
      "barrier": 67,
      "error": 1,
      "type": "[1,4] hydrogen shift"
    },
    {
      "product": "O.[OH+]=C1CO1",
      "barrier": 197,
      "error": 1,
      "type": "loss of water"
    },
    {
      "product": "O.[O+]#CCO",
      "barrier": 205,
      "error": 1,
      "type": "loss of water"
    },
    {
      "product": "OC(O)=C[OH2+]",
      "barrier": 312,
      "error": 1,
      "type": "[1,3] hydrogen shift"
    }
  ]
}